Calculated reactions, lowest barriers found (gas phase, electronic energies; products apart; machine-learned potential, ±2 kJ/mol)

From CCN(O)C(=O)SC

| product | reaction energy (kJ/mol) | barrier (kJ/mol) |
|---|---|---|
| CCN([O-])C(=O)[SH+]C | 178 | 185 |
| C/C=N\C(=O)SC.O | -82 | 284 |
| C/C=N/C(=O)SC.O | -85 | 286 |
| CCO/C(=N/O)SC | 72 | 305 |
| C=C.CSC(=O)NO | 110 | 358 |